Easiest reactions found, calculated (gas phase, electronic energies; relative to separate molecules; ±0.7 kcal/mol)

CCC1=CN1F.NC1N=N1
1. CCC1(N2N=C2N)CN1F; barrier 30.8 kcal/mol, ΔE = -32.9 kcal/mol  (addition)